Reactions found by calculation (gas phase, electronic energies; reactants and products apart; closed-shell steps only)

CC#C[C:1]#[N:2].FC/[CH:3]=N\C=[S:4]>>CC#C[C:1]1=[N:2][CH:3](CF)N=C[S:4]1
formed C1–S4, N2–C3
barrier 0.68 ± 0.03 eV, reaction energy -1.18 ± 0.03 eV

FC/C=N\[CH:3]=[S:4].N#C[C:2]#C[CH3:1]>>N#C[C:2](=C=[CH2:1])[CH:3](/N=C\CF)[SH:4]
broken C1–H5; formed C2–C3, H5–S4
barrier 1.25 ± 0.03 eV, reaction energy -0.49 ± 0.03 eV

CC#C[C:1]#[N:2].FC/[CH:3]=N\[CH:4]=S>>CC#C/[CH:1]=[N:2]/[CH:3](CF)N=[C:4]=S
broken C4–H5; formed C1–H5, N2–C3
barrier 1.30 ± 0.03 eV, reaction energy -1.00 ± 0.03 eV

C[C:1]#CC#[N:2].FC/C=N\[CH:3]=[S:4]>>C[C:1]1=C=C=[N:2][CH:3](/N=C\CF)[S:4]1
formed C1–S4, N2–C3
barrier 1.48 ± 0.03 eV, reaction energy +1.09 ± 0.03 eV

C[C@H]1[C@@](F)([SH:2])NC=[CH:1]1>>C[C@H]1[C@@](F)([S-:2])[NH+]=C[CH2:1]1
broken S2–H3; formed C1–H3
barrier 1.39 ± 0.02 eV, reaction energy +0.63 ± 0.02 eV

CC1CC[N:1]1[C:2](C)(C)[NH2:3]>>CC1CC[NH:1]1.C[C:2](C)=[NH:3]
broken N1–C2, N3–H4; formed N1–H4
barrier 2.41 ± 0.03 eV, reaction energy +0.75 ± 0.03 eV

CC(C)(N)[N:4]1[CH:1](C)[CH2:2][CH2:3]1>>CC(C)(N)[N:4]=[CH2:3].C[CH:1]=[CH2:2]
broken C1–N4, C2–C3
barrier 2.81 ± 0.09 eV, reaction energy +0.67 ± 0.03 eV

CC(C)(N)[N:4]1[CH:1](C)[CH2:2][CH2:3]1>>CC(C)(N)/[N:4]=[CH:1]/C.[CH2:2]=[CH2:3]
broken C1–C2, C3–N4
barrier 2.82 ± 0.09 eV, reaction energy +0.55 ± 0.03 eV

CC1CC[N:1]1C(C)(N)[CH3:2]>>CC1CC[NH+:1]1C(C)(N)[CH2-:2]
broken C2–H3; formed N1–H3
barrier 2.95 ± 0.03 eV, reaction energy +2.82 ± 0.03 eV

CC1CCN1[C:1](C)([CH3:2])[NH2:3]>>CC1CCN1[C:1](C)=[NH:3].[CH4:2]
broken C1–C2, N3–H4; formed C2–H4
barrier 4.23 ± 0.03 eV, reaction energy +0.21 ± 0.03 eV